Lowest calculated barriers found (gas phase, no zero-point energy; relative to separate molecules; products apart, ions in contact; closed-shell steps only)

reaction, reaction energy, barrier (kcal/mol)
C#CC1(C)C=C1N(C)C -> C#C/C(C)=C/[C]N(C)C | -2 ± 1 | 24 ± 1
C#CC1(C)C=C1N(C)C -> C#CC(=C)C(=C)N(C)C | -29 ± 1 | 71 ± 1
CN1C=C=NC=C1Br -> C#C/N=C\C(Br)=N\C | -7 ± 1 | 25 ± 1
CN1C=C=NC=C1Br -> C#CBr.C/N=C/C#N | 6 ± 1 | 54 ± 1
CN1C=C=NC=C1Br -> CN1C=C2N=CC21Br | 32 ± 1 | 61 ± 1
CN1C=C=NC=C1Br -> CN1C#CN=CC1Br | 37 ± 1 | 83 ± 1
CCCOC(=C=S)/N=C/OC -> CCCOC1=NC(OC)C1=S | -4 ± 1 | 23 ± 1
CCCOC(=C=S)/N=C/OC -> C=CC.CO/C=N/C(=O)C=S | -5 ± 1 | 46 ± 1
CCCOC(=C=S)/N=C/OC -> CCC=O.COCN=C=C=S | 32 ± 2 | 65 ± 1
CN1OC=C1F.O=C(F)CF -> C[N+]1(C(=O)CF)O[CH-]C1(F)F | 37 ± 1 | 43 ± 1
C/C=C(\C)N=S.O=NPC=S -> C=C/C(C)=N\[S-].O=[NH+]PC=S | -4 ± 2 | 25 ± 2
CCSN(C)N(C)C -> C=NN(C)C.CCS | 5 ± 1 | 42 ± 1
CCSN(C)N(C)C -> CC=S.CNN(C)C | 14 ± 1 | 52 ± 1
CCSN(C)N(C)C -> C=NC.CCSNC | -2 ± 1 | 71 ± 1
NCC/C([O-])=C/C(=O)CBr -> [O-]/C(=C/C1(O)CCN1)CBr | 37 ± 1 | 56 ± 1
NCC/C([O-])=C/C(=O)CBr -> NCCC(=O)C/C([O-])=C\Br | 17 ± 1 | 73 ± 1
NCC/C([O-])=C/C(=O)CBr -> C=C.N/C([O-])=C/C(=O)CBr | 12 ± 1 | 76 ± 1
CC=C=NC(Br)CC -> C/C=C/Br.CCC#N | -4 ± 1 | 43 ± 1
CC=C=NC(Br)CC -> C/C=C\N=C/Br.C=C | 17 ± 1 | 53 ± 1
CC=C=NC(Br)CC -> CC#CNC(Br)CC | 10 ± 1 | 84 ± 1